Lowest calculated barriers found (electronic energies, gas phase; products apart; closed-shell steps only; ±1.7 kJ/mol)

From C=CC(=O)COCC(C)O
→ C=C/C(O)=C\OCC(C)O: barrier 290 kJ/mol, energy change 34 kJ/mol
→ C[C@H](O)CO[C@H]1CCC1=O: barrier 315 kJ/mol, energy change 2 kJ/mol
→ C=C=C(O)COCC(C)O: barrier 317 kJ/mol, energy change 114 kJ/mol
→ C=CC(=O)CO/C=C/C.O: barrier 324 kJ/mol, energy change 59 kJ/mol
→ C=CC(=O)OC(C)COC: barrier 343 kJ/mol, energy change -44 kJ/mol
→ C.C=CC(=O)COCC=O: barrier 384 kJ/mol, energy change 66 kJ/mol
→ C=CC=O.CC1COCO1: barrier 386 kJ/mol, energy change 61 kJ/mol